[R]c1cc(OC)n[nH]1 ([1,5] hydrogen shift): calculated barriers for 5 substituents R (gas phase, electronic energies; closed-shell steps only; lowest routes found; machine-learned potential, ±0.6 kcal/mol)

R = formyl: COc1cc(C=O)[nH]n1 → COC1=CC(C=O)N=N1

| R | barrier relative to R = H (kcal/mol) | reaction energy (kcal/mol) |
|---|---|---|
| trimethylsilyl | -0.6 | 23.9 |
| H | 0.0 | 26.4 |
| aminomethyl | 1.6 | 28.0 |
| allyl | 1.8 | 27.8 |
| formyl | 7.3 | 33.0 |
(R = H: 52.2 kcal/mol)